Isomers, calculated energies in kJ/mol (electronic energies, gas phase; best shapes found; machine-learned potential)

isomer,energy
C=C(F)/C=C/C(=S)ON=S,0
C=C/C(F)=C\C(=S)ON=S,12 ± 3
O=C(SN=S)[C@H]1[C@@H]2C[C@@]21F,30 ± 9
F[C@]12C[C@H]1[C@@H]2C(=S)ON=S,167 ± 3
FC1(/C=C(\S)ON=S)C=C1,180 ± 3

isomer,energy
CCC1=NC(=O)SC1,0
O=C1NC2(CC2)CS1,56 ± 2
OC1=NC2(CC2)CS1,104 ± 2
O=C=NC1(CS)CC1,108 ± 2
C=C/C(CS)=N\C=O,143 ± 2
C=C(CS)COC#N,195 ± 2

isomer,energy
C=NC(C)=C=O,0
CC1=NCO[C]1,89 ± 2
CC1=N[C@H]2O[C@@H]12,138 ± 2

isomer,energy
CC(=O)Oc1cc(C(F)F)n[nH]1,0
CC(=O)OC1C=C(C(F)F)N=N1,132 ± 4
CC(=O)[OH+]c1cc(C(F)F)[n-]n1,283 ± 4